Addition, calculated (gas phase, electronic energies; relative to separate molecules; closed-shell steps only)

barrier, reaction energy in kcal/mol
CC(=C=O)C1CO1.[CH2-][S+](C)C>>C/C(=C(\[O-])C[S+](C)C)C1CO1  0 ± 1  -31 ± 1
FC1=NCNC1.OC1CC1=C=S>>OC1C/C1=C(/[S-])[NH+]1CN=C(F)C1  2 ± 1  -6 ± 1
CC1=C(C)OC1.O=c1ooc(S)c1Cl>>C[C@H]1CO[C@]1(C)[C@]1(Cl)C(=O)OOC1=S  5 ± 1  -29 ± 1
CC(O)=C=CF.OC/N=C\Br>>CC(=O)/C(=C/F)C(Br)NCO  15 ± 1  -50 ± 1
C=C1C=CN=N1.C=NCC(=S)Cl>>C=N/C=C(\Cl)SCc1ccn[nH]1  18 ± 1  -47 ± 1
C=C(P)C1=CC1.CC/C=C(/O)S>>CC[C@H](C[C@@H](P)C1=CC1)C(=O)S  20 ± 1  -38 ± 1
C/C(N)=C(/C)S.FC1=N[C@H]2C[C@@H]12>>CC(=S)[C@@](C)(N)N1[C@H]2C[C@H]2[C@H]1F  21 ± 1  -23 ± 1
CN/C=C(/N)S.NNCC#CS>>CNC(C(=N)S)/C(S)=C/CNN  27 ± 1  -44 ± 1
CCSCC=N.O=NPC=S>>CCSC/C=N\SCPN=O  31 ± 2  -18 ± 2
C1=CP2CN2C1.C=CCS>>S/C=C/CC1CN2CP2C1  35 ± 1  -23 ± 1
C/N=c1\oc(Cl)cs1.ClC1=CCC1>>C=N[C@]1([C@@H]2CC[C@H]2Cl)OC(Cl)=CS1  36 ± 1  -20 ± 1
C1=CP2CN2C1.C=CCS>>SCCCC1C=CN2CP12  36 ± 1  -24 ± 1
O=C(O)C1=CN(O)O1.OC1CS1>>O=C(O)[C@]1(O[C@H]2CS2)CN(O)O1  39 ± 1  -26 ± 1
C=C=COc1conn1.Cn1oc(=S)c(=O)n1O>>C=C=COC1(On2c(=O)c(=S)on2C)CON=N1  40 ± 1  -6 ± 1
CC1CN=NS1.CCC1=C[SiH2]1>>C/C=C1\[SiH2][C@H]1N1NC[C@@H](C)S1  41 ± 1  +8 ± 1
CCOC(=S)S.O/C=C(\O)CCl>>CCO[C@H](S)S[C@](O)(C=O)CCl  42 ± 1  -7 ± 1
CC(F)=C=S.CN1CC=C1N>>CN1C=C[C@]1(N)[C@@](C)(F)C=S  43 ± 1  -30 ± 1
CC1=CC(=O)S1.CCC(=O)SS>>C/C=C(\OC1(O)C=C(C)S1)SS  44 ± 1  +17 ± 1
CCCC#CBr.NC#COCO>>CCC/C(=C\Br)OCOC#CN  47 ± 1  -33 ± 1
B/C(Cl)=C1\CN1.CC(C)(Br)C#N>>B/C(Cl)=C1\CN1C(=N)C(C)(C)Br  50 ± 1  -16 ± 1
C=C[N+]1(N)[BH2-]C1.CC=C1CC1>>C=C[N+]1(NC2(CC)CC2)[BH2-]C1  54 ± 1  -27 ± 1
C=CC(C)OP.CC1=NONC1>>CC1=NON(CCC(C)OP)C1  54 ± 1  -22 ± 1
C[Si](C)(O)NS.OC1C=C1CCl>>C[Si](C)(O)NS[C@H]1[C@H](O)[C@@H]1CCl  58 ± 1  -48 ± 1
BC(=C)/C=C\C.NC(O)OCF>>BC(=C)[C@H](CC)N[C@@H](O)OCF  69 ± 1  -16 ± 1
C=C(N)C(Cl)Cl.CCC(C)NS>>CC[C@](C)(C[C@H](N)C(Cl)Cl)NS  88 ± 1  -22 ± 1